Calculated reactions, lowest barriers found (electronic energies, gas phase; reactants and products apart; closed-shell steps only; from a machine-learned potential)

reaction, barrier, reaction energy (kcal/mol)
C=CC(N)(C=S)OC -> C=C.COC(=N)C=S | 94.2 ± 0.6 | +9.2 ± 0.6
BO.CS(=O)(=O)C1CN1 -> C[SH](=O)(OBO)C1CN1 | 30.4 ± 0.7 | +15.2 ± 0.6
CP(C)C.OCC1CN1 -> C.CP(C)N1CC1CO | 96.2 ± 0.7 | -7.1 ± 0.6
C[C@@H]1C(Cl)=C(Br)[C@]1(N)O -> C/C=C(Cl)/C(Br)=C(/N)O | 28.6 ± 0.6 | -10.4 ± 0.6
C[C@@H]1C(Cl)=C(Br)[C@]1(N)O -> CC(C(N)=O)/C(Cl)=C/Br | 37.5 ± 0.6 | -26.9 ± 0.6
C[C@@H]1C(Cl)=C(Br)[C@]1(N)O -> CC1C(=O)C(Br)=C1Cl.N | 40.2 ± 0.6 | +7.5 ± 0.6
C[C@@H]1C(Cl)=C(Br)[C@]1(N)O -> CC(C(=N)O)/C(Cl)=C/Br | 48.4 ± 0.6 | -14.1 ± 0.6
C[C@@H]1C(Cl)=C(Br)[C@]1(N)O -> CC1C(=N)C(Br)=C1Cl.O | 57.2 ± 0.7 | +12.1 ± 0.6
C[C@@H]1C(Cl)=C(Br)[C@]1(N)O -> C[C@H]1C(N)=C(Br)[C@]1(O)Cl | 66.2 ± 0.6 | -5.0 ± 0.6
O=C(P)C(S)(Cl)N1NN1 -> [NH-]/[NH+]=N/C(S)(Cl)C(=O)P | 30.0 ± 0.6 | -25.1 ± 0.7
O=C(P)C(S)(Cl)N1NN1 -> O=C(P)C([S-])(Cl)[NH+]1NN1 | 32.4 ± 0.7 | +9.1 ± 0.6
O=C(P)C(S)(Cl)N1NN1 -> N1=NN1.O/C(P)=C(\S)Cl | 36.2 ± 0.7 | +12.4 ± 0.6
O=C(P)C(S)(Cl)N1NN1 -> [NH-]/[NH+]=N\C(S)(Cl)C(=O)P | 38.8 ± 0.6 | -22.8 ± 0.7
O=C(P)C(S)(Cl)N1NN1 -> Cl.O=C(P)C(=S)N1NN1 | 51.6 ± 0.6 | +10.2 ± 0.7
O=C(P)C(S)(Cl)N1NN1 -> OC(=P)C(S)(Cl)N1NN1 | 55.3 ± 0.6 | +9.9 ± 0.6
O=C(P)C(S)(Cl)N1NN1 -> O=C(P)NN/N=C(\S)Cl | 58.3 ± 2.1 | -44.1 ± 0.6
OCC1CN1.[SiH4] -> [H][H].[SiH3]OCC1CN1 | 38.8 ± 0.4 | -14.6 ± 0.4
OCC1CN1.[SiH4] -> OCC1CN1[SiH3].[H][H] | 43.7 ± 0.4 | -6.1 ± 0.4
OCC1CN1.[SiH4] -> OCCCN[SiH3] | 59.1 ± 0.5 | -50.8 ± 0.4
OCC1CN1.[SiH4] -> OCC1([SiH3])CN1.[H][H] | 80.6 ± 0.5 | +5.9 ± 0.4